Easiest reactions found, calculated (electronic energies, gas phase; relative to separate molecules; products apart, ions in contact; closed-shell steps only; machine-learned potential)

Reactant: C=NC(=O)/C(C)=C(/C)C(=N)S
Product: C=NC(=O)/C(C)=C(/C)C(N)=S
Barrier: 26.7 ± 0.8 kcal/mol
Reaction energy: -11.9 ± 0.8 kcal/mol

Reactant: C=NC(=O)/C(C)=C(/C)C(=N)S
Product: C=NC1(O)SC(=N)C(C)=C1C
Barrier: 36.4 ± 0.8 kcal/mol
Reaction energy: -12.0 ± 0.8 kcal/mol

Reactant: C=NC(=O)/C(C)=C(/C)C(=N)S
Product: C#N.CC(=C=O)C(C)C(=N)S
Barrier: 54.9 ± 0.8 kcal/mol
Reaction energy: 13.2 ± 0.8 kcal/mol

Reactant: C=NC(=O)/C(C)=C(/C)C(=N)S
Product: C=N/C(OS)=C(\C)C(C)=C=N
Barrier: 60.9 ± 2.1 kcal/mol
Reaction energy: 41.8 ± 0.8 kcal/mol

* * *

Reactant: PSC1C=CCCN1
Product: C1=CNCCC1.P=S
Barrier: 21.5 ± 0.6 kcal/mol
Reaction energy: 14.1 ± 0.6 kcal/mol

Reactant: PSC1C=CCCN1
Product: C1=CCCN=C1.PS
Barrier: 31.1 ± 0.6 kcal/mol
Reaction energy: 16.0 ± 0.6 kcal/mol

Reactant: PSC1C=CCCN1
Product: C1=CCNC=C1.PS
Barrier: 35.9 ± 0.6 kcal/mol
Reaction energy: 17.3 ± 0.6 kcal/mol

Reactant: PSC1C=CCCN1
Product: N=CCC/C=C\SP
Barrier: 86.1 ± 0.7 kcal/mol
Reaction energy: 11.0 ± 0.6 kcal/mol

* * *

Reactant: C=C(C[SiH3])C(C)CCC
Product: C/C=C(/C)C[SiH3].C=CC
Barrier: 56.8 ± 0.6 kcal/mol
Reaction energy: 21.3 ± 0.6 kcal/mol

Reactant: C=C(C[SiH3])C(C)CCC
Product: CCCC(C)C1C[SiH2]C1
Barrier: 76.8 ± 0.7 kcal/mol
Reaction energy: -5.3 ± 0.6 kcal/mol

Reactant: C=C(C[SiH3])C(C)CCC
Product: C=C1C[SiH2]CC1CCC.[H][H]
Barrier: 80.8 ± 0.6 kcal/mol
Reaction energy: 13.0 ± 0.6 kcal/mol

Reactant: C=C(C[SiH3])C(C)CCC
Product: C=C1C[SiH2][C@H](CC)[C@H]1C.[H][H]
Barrier: 81.4 ± 0.6 kcal/mol
Reaction energy: 13.1 ± 0.6 kcal/mol

Reactant: C=C(C[SiH3])C(C)CCC
Product: C[C@H]1CCC[C@@]1(C)C[SiH3]
Barrier: 94.1 ± 0.6 kcal/mol
Reaction energy: -14.6 ± 0.6 kcal/mol

* * *

Reactant: FC1O[SiH2]1.OC1(Cl)CC1
Product: OC(F)[SiH2]OC1(Cl)CC1
Barrier: 14.3 ± 0.6 kcal/mol
Reaction energy: -42.1 ± 0.6 kcal/mol

* * *

Reactant: O/C=C\CCO.[CH2-][S+](C)C
Product: C[S+](C)C.[O-]/C=C\CCO
Barrier: -4.6 ± 0.7 kcal/mol
Reaction energy: -17.4 ± 0.7 kcal/mol

* * *

Reactant: C[C@H]1C[C@]12N[C@@H]2C
Product: CC(C)C1=NC1C
Barrier: 82.7 ± 0.5 kcal/mol
Reaction energy: -12.3 ± 0.5 kcal/mol

* * *

Reactant: C#C/C(=N\C(=O)Cl)SC
Product: CSC1=C=COC(Cl)=N1
Barrier: 30.9 ± 0.6 kcal/mol
Reaction energy: 25.5 ± 0.6 kcal/mol

Reactant: C#C/C(=N\C(=O)Cl)SC
Product: CSC(=C=CCl)N=C=O
Barrier: 32.3 ± 0.6 kcal/mol
Reaction energy: -3.6 ± 0.6 kcal/mol

* * *

Reactant: C#CO[C@H]1C(=S)C(=S)O[C@H]1N
Product: C#COC(C=N)C(=S)C(O)=S
Barrier: 52.4 ± 0.8 kcal/mol
Reaction energy: 9.6 ± 0.8 kcal/mol